Retro-[4+2] cycloaddition, calculated (gas phase, electronic energies; products apart; closed-shell steps only; ±0.6 kcal/mol)

(barrier, reaction energy; kcal/mol)
BrC1=CCC=NO1>>C#N.C=CC(=O)Br  15  -26
CC1=C=N[C]C=N1>>C#N.[C-]#[N+]C#CC  27  -6
N#CC1(Cl)CC=CON1>>C=CC=O.N#CC(=N)Cl  30  -11
CC1=C=C(Cl)OC(F)(S)C1>>C=C(F)S.CC#CC(=O)Cl  31  1
CC1(P)C=CNOC1>>C/C(P)=C/C=N.C=O  34  -7
OC1CSC=C(F)O1>>C=CO.O=C(F)C=S  34  24
CC1=C=CO[C@H](C)[C@@H]1C>>C#C/C(C)=C/C.CC=O  36  1
CN1CC(O)=CSN1>>C=C(O)C=S.CN=N  38  13
C=C1NCSC(C)(CN)O1>>C=[NH+]C(=C)[O-].CC(=S)CN  42  44
CCC1=NC(C)OCC1>>C=C(CC)/N=C/C.C=O  52  37
N=C1N=CCCS1>>C=CN=C=N.C=S  52  44
CC1=C(S)NCCN1>>C=C.CC(=N)C(=N)S  60  22